Isomers by computed energy, kcal/mol (gas phase, electronic energies; best shapes found; from a machine-learned potential, ±0.6 kcal/mol)

isomer,energy
CC(CO)CCC(O)=S,0.0
C[C@H]1CO[C@H]([C@H](O)S)C1,6.9
CC(CO)C/C=C(\O)S,15.7